Isomers, calculated energies in kJ/mol (gas phase, electronic energies; best shapes found; machine-learned potential)

C[C@]1(C=O)[C@@H](C#N)[C@@]1(C)O  0
C/C(O)=C/C#[N+]/C(C)=C/[O-]  92 ± 9
C[C@]1(C=O)N=C=C[C@@]1(C)O  265 ± 9

---

C/C=[NH+]\C(C#N)=C(/[O-])N=O  0
C=CC(N)(C#N)C(=O)N=O  8 ± 9
C/C=[NH+]\C(C#N)=C(\[O-])N=O  23 ± 9
C[C@@H]1N[C@]1(C#N)C(=O)N=O  24 ± 9

---

C=CCC(=O)CC=O  0
C=C/C=C(/O)CC=O  22 ± 1
O[C@]12C=CO[C@H](C1)C2  52 ± 1
O=CCC1(O)C=CC1  70 ± 1
O=CC[C@@]12CC[C@@H]1O2  117 ± 1
O[C@@H]1C[C@]2(O)C=C[C@H]12  134 ± 1

---

C=C1NC(C)=C(F)[SiH]1C  0
CC1=[NH+]C(C)C[Si-]=C1F  77 ± 3
C=C/[NH+]=C(C)\C(F)=[Si-]/C  160 ± 3
CC=[N+]=C(C)/C(F)=[Si-]\C  170 ± 3

---

C[C@@]12CNC=C1[C@H](O)CS2  0
CC1=C(C(O)C=S)CNC1  63 ± 3
C=C1CNC[C@@]12[C@H](O)[C@H]2S  117 ± 3
C[C@@]12CNC=C1[C@@H](O)[C@@H]2S  131 ± 3
C[C@@]12C[NH+]=C[C@@H]1[C@H](O)[C@H]2[S-]  202 ± 3
C[C@@H]1C=[NH+]C[C@]12[C@H](O)[C@H]2[S-]  229 ± 3
C[C@@H]1C=[NH+]C[C@@]12[C@H](O)[C@H]2[S-]  245 ± 3

---

C=C1N=C[C@@](O)(F)[C@]1(C)N  0
C=NC(=C)C(C)(N)C(=O)F  31 ± 3
C=C=NCO/C(F)=C(\C)N  173 ± 3
C[C@@]1(N)C2=NCO[C@@]1(F)C2  286 ± 3

---

CC/C(F)=C/C(C)=P  0
CC/C(F)=C\C(C)=P  9 ± 2
CCC(F)=C=C(C)P  81 ± 2

---

C=CCCN(C)[SiH](O)F  0
CN1CC[C@@H](O)C[Si@H]1F  67 ± 3
CN(CCC=O)[SiH](C)F  103 ± 3
CCN(C)[SiH](F)CC=O  105 ± 3
C=N[Si@H](F)C[C@H](O)CC  134 ± 3

---

COCO/C(CS(C)=O)=[S+]\C  0
COCO/C(=C/[S+](C)O)SC  4 ± 3
C/[S+]=C(\COCO)CS(C)=O  6 ± 3

---

CC1(F)CCOC1  0
C=CC(C)(F)CO  37 ± 2
C[C@@H]1OC[C@@]1(C)F  63 ± 2